Easiest calculated reactions found for N=C=NCN, by partner (electronic energies, gas phase; reactants and products apart; from a machine-learned potential, ±0.5 kcal/mol)

| partner | products | barrier (kcal/mol) | reaction energy (kcal/mol) |
|---|---|---|---|
| hydroxyborane | [NH3+]CN=C=N[BH2-]O | 29.7 | -0.1 |
| 2-methoxybutadiene | COC1=CCN(CN)C(=N)C1 | 34.7 | -37.8 |
| N,N-dimethylvinylamine | CC(C(=N)/N=C\N)N(C)C | 42.7 | -36.2 |
| formonitrile oxide | NC/N=c1/[nH]cno1 | 16.9 | -51.6 |
| hydrogen cyanide | N#CN(C=N)CN | 28.4 | -16.3 |
| silane | N=CN([SiH3])CN | 34.5 | -40.3 |
| phosphaethene | CPN(C#N)CN | 17.1 | -38.7 |
| hydroxylamine | [NH-]/C(=N/CN)[NH2+]O | 11.4 | +2.5 |
| cyclopentadiene | N=C(NCN)C1C=CC=C1 | 28.6 | -24.5 |
| ammonia | N.N#CNCN | 15.1 | -4.4 |
| 1,3-butadiene | N=C1CC=CCN1CN | 36.0 | -37.5 |
| furan | N#CN(CN)C1CC=CO1 | 38.2 | -9.4 |